Easiest reactions found, calculated (electronic energies, gas phase; relative to separate molecules; products apart, ions in contact; closed-shell steps only)

From CC(/C=C1\NCC1=O)ON

| product | barrier (kcal/mol) | reaction energy (kcal/mol) | kind |
|---|---|---|---|
| C/C=C/C1=C([O-])CN1.[NH2+]=O | 40.4 ± 2.1 | 34.8 ± 2.1 | dissociation |
| C/C=C/C1=NCC1=O.NO | 41.6 ± 0.7 | 12.8 ± 0.7 |  |
| C=N.CC(C=C=C=O)ON | 72.0 ± 0.7 | 38.5 ± 0.7 | retro-[2+2] cycloaddition |


From CC[SiH2]C(=O)Br

| product | barrier (kcal/mol) | reaction energy (kcal/mol) | kind |
|---|---|---|---|
| CC[SiH2]Br.[C-]#[O+] | 13.9 ± 0.4 | -21.5 ± 0.4 | loss of carbon monoxide |
| Br.CC[SiH]=C=O | 39.9 ± 0.5 | 37.7 ± 0.4 | loss of hydrogen bromide |
| Br.O=C1CC[SiH2]1 | 58.5 ± 0.4 | 31.5 ± 0.4 | loss of hydrogen bromide |
| CC/[SiH]=C(/O)Br | 73.9 ± 0.5 | 40.9 ± 0.4 | [1,3] hydrogen shift |


From CC1=C(C)ON1.N=C[C@H]1C[C@H]1N

| product | barrier (kcal/mol) | reaction energy (kcal/mol) | kind |
|---|---|---|---|
| CC1=NO[C@]1(C)NC[C@H]1C[C@H]1N | 34.8 ± 0.8 | -31.9 ± 0.8 | addition |